Isomers, calculated energies in kcal/mol (gas phase, electronic energies; best shapes found; ±0.6 kcal/mol)

| isomer | energy |
|---|---|
| CCC1=C(C)CC(Cl)(CC)O1 | 0.0 |
| C/C=C1/C[C@](C)(Cl)[C@@H](CC)O1 | 3.9 |
| C[C@H]1CC[C@H]2O[C@H]1C[C@]2(C)Cl | 66.6 |

| isomer | energy |
|---|---|
| C[C@H]1C[C@@]1(Cl)C(N)=O | 0.0 |
| C[C@H]1C[C@@]1(Cl)C(=N)O | 14.2 |
| C=CC/C(Cl)=C(/N)O | 18.9 |
| CCCC1(Cl)OC1=N | 32.7 |

| isomer | energy |
|---|---|
| CC1(O)CC=C(Br)C1 | 0.0 |
| CC(=O)C/C=C(\C)Br | 4.1 |
| C/C=C(/Br)CC(C)=O | 4.5 |
| C=CC(Br)CC(C)=O | 5.0 |
| C[C@]12CC[C@](Br)(C1)O2 | 14.9 |

| isomer | energy |
|---|---|
| C=NC(=C=C=NC)OC | 0.0 |
| C=NCN=C=C=COC | 3.3 |
| C=NC#CC(N=C)OC | 9.9 |
| COC1C2=C=NCCN21 | 38.6 |

| isomer | energy |
|---|---|
| C=CC(C=O)CC(=O)F | 0.0 |
| O=C(F)CC1=CCOC1 | 2.0 |
| C=C/C(=C\C(=O)F)CO | 9.3 |
| O/C(F)=C\C1=CCOC1 | 21.0 |

| isomer | energy |
|---|---|
| C=NC(F)=C=CC(=O)/N=C/C | 0.0 |
| C=N/C(F)=C1C=C(/N=C/C)O/1 | 17.1 |
| C=N[C@]1(F)C2=[O+][C-](/N=C/C)[C@@H]21 | 62.9 |

| isomer | energy |
|---|---|
| CCON(CC)COC(C)=O | 0.0 |
| CCON1CCC(C)(O)OC1 | 5.0 |
| CCON(CO)CCC(C)=O | 13.1 |

| isomer | energy |
|---|---|
| O=C/C(=C\CO)[Si-]=[OH+] | 0.0 |
| O=CC1=C(CO)[SiH]1O | 1.5 |
| O=C/C=C(\CO)[SiH]=O | 4.2 |
| O=C/C(=C\CO)[SiH]=O | 5.9 |
| O/C=C1\C(=C/O)[SiH]1O | 7.5 |

| isomer | energy |
|---|---|
| CC(F)(Cl)CSC=O | 0.0 |
| CC(Cl)(CF)SC=O | 9.2 |
| CC(Cl)(CF)OC=S | 19.7 |

| isomer | energy |
|---|---|
| N=COC/C=C/N | 0.0 |
| N=CC(C=N)CO | 4.7 |
| N=C[C@H]1CO[C@@H]1N | 9.7 |